Easiest reactions found, calculated (gas phase, electronic energies; products apart, ions in contact; from a machine-learned potential)

CSC(OCO)N(C)C
1. CSC=[N+](C)C.[O-]CO; activation energy 45 ± 1 kcal/mol   reaction energy 45 ± 1 kcal/mol  (dissociation)
2. C=O.CSC(O)N(C)C; activation energy 50 ± 1 kcal/mol   reaction energy 18 ± 1 kcal/mol  (loss of formaldehyde)
3. C[N+](C)(C)C([S-])OCO; activation energy 68 ± 1 kcal/mol   reaction energy 14 ± 1 kcal/mol  ([1,3] shift of a group)

C#C[Si@@H]1[C@H](C)[C@@H]1F
1. C#C[SiH](F)/C=C/C; activation energy 34 ± 1 kcal/mol   reaction energy -73 ± 1 kcal/mol
2. C=C=[SiH]C(F)C=C; activation energy 46 ± 1 kcal/mol   reaction energy 12 ± 1 kcal/mol
3. C#C[SiH](F)/C=C\C; activation energy 51 ± 2 kcal/mol   reaction energy -71 ± 1 kcal/mol